Calculated reactions, lowest barriers found (gas phase, electronic energies; reactants and products apart; closed-shell steps only)

COC(O)SC.S=CC12C=C1O2

| product | barrier (kcal/mol) | reaction energy (kcal/mol) | kind |
|---|---|---|---|
| CO[C@@H](O[C@@H](S)[C@]12C=C1O2)SC | 27.4 ± 0.8 | -13.1 ± 0.8 | addition |

CCC1(OC)C=NO1

| product | barrier (kcal/mol) | reaction energy (kcal/mol) | kind |
|---|---|---|---|
| CC/C(=C\N=O)OC | 31.0 ± 0.6 | -0.9 ± 0.6 | ring opening |
| C#N.CCC(=O)OC | 45.2 ± 2.1 | -54.8 ± 0.6 | retro-[2+2] cycloaddition |
| C=O.CCC1=CNO1 | 60.8 ± 0.6 | 28.8 ± 0.6 | loss of formaldehyde |
| CCC(=O)C(C)N=O | 71.1 ± 2.1 | -14.4 ± 0.6 |  |

C1=NC[SiH]2CCCN1[SiH2]2

| product | barrier (kcal/mol) | reaction energy (kcal/mol) | kind |
|---|---|---|---|
| [SiH3][SiH]1/C=N\C=N\CCC1 | 59.5 ± 0.6 | 25.0 ± 0.6 |  |
| C=CC[SiH]1CNC=N[SiH2]1 | 59.8 ± 0.7 | -0.3 ± 0.6 |  |
| [C-]#[N+]C[SiH]1CCCN[SiH2]1 | 66.2 ± 0.6 | 6.5 ± 0.6 |  |
| C=NC[SiH]1CCCN=[SiH]1 | 73.0 ± 0.6 | 29.2 ± 0.6 |  |
| CCC[SiH]1C=NC=N[SiH2]1 | 74.0 ± 0.6 | 7.9 ± 0.6 |  |

C=C[C@@H](OC)O[C@@H](C)COC

| product | barrier (kcal/mol) | reaction energy (kcal/mol) | kind |
|---|---|---|---|
| C/C=C/OC.COCC(C)=O | 43.6 ± 0.4 | 2.2 ± 0.5 |  |
| C/C=C\OC(C)COC.C=O | 48.5 ± 0.5 | 10.8 ± 0.5 | loss of formaldehyde |

O/N=C1\C2[BH2-][NH+]12

| product | barrier (kcal/mol) | reaction energy (kcal/mol) | kind |
|---|---|---|---|
| BCN=C=NO | 67.5 ± 0.5 | -4.2 ± 0.4 |  |

C=C(F)C(C)F.NC1CC1=C=O

| product | barrier (kcal/mol) | reaction energy (kcal/mol) | kind |
|---|---|---|---|
| C/C(F)=C(\F)C/C(O)=C1/CC1N | 34.3 ± 0.8 | -15.7 ± 0.8 | addition |
| C[C@@H](F)[C@H](F)CC(=O)C1=C(N)C1 | 40.0 ± 0.9 | -25.4 ± 0.8 | addition |
| C[C@@H](F)[C@@](C)(F)C(=O)C1=C[C@H]1N | 45.9 ± 0.9 | -16.5 ± 0.8 | addition |
| C[C@@H](F)[C@@](C)(F)N[C@@H]1CC1=C=O | 57.5 ± 0.9 | -28.9 ± 0.8 | addition |

C/C=C1\CCC1C=O

| product | barrier (kcal/mol) | reaction energy (kcal/mol) | kind |
|---|---|---|---|
| CC#CCC/C=C/O | 57.8 ± 0.3 | 14.2 ± 0.3 |  |
| CC(C=O)C1=CCC1 | 60.6 ± 0.4 | 3.2 ± 0.3 | [1,3] shift of a group |
| C/C=C1\CC\C1=C\O | 69.7 ± 0.3 | 6.1 ± 0.3 | [1,3] hydrogen shift |
| C[C@@H]1O[C@H]2C=C1CC2 | 91.8 ± 0.3 | 64.0 ± 2.0 |  |

C[C@@]1(P)C[C@H]1F

| product | barrier (kcal/mol) | reaction energy (kcal/mol) | kind |
|---|---|---|---|
| CC(=P)CCF | 59.1 ± 0.4 | -9.2 ± 0.4 |  |
| C/C(P)=C\CF | 63.8 ± 2.1 | -6.7 ± 0.4 |  |
| C=C(P)C(C)F | 67.1 ± 0.4 | -10.2 ± 0.4 |  |
| CC1(P)C=C1.F | 79.8 ± 0.5 | 37.4 ± 0.4 | loss of hydrogen fluoride |
| C.FC1CC1=P | 97.7 ± 2.1 | 30.0 ± 0.4 | loss of methane |

C=CC1=C=NC(C)C1

| product | barrier (kcal/mol) | reaction energy (kcal/mol) | kind |
|---|---|---|---|
| C=C[C@@]1(C#N)C[C@@H]1C | 14.6 ± 2.1 | -52.7 ± 2.1 | [1,3] shift of a group |
| C=C[C@@]1(C#N)C[C@H]1C | 14.9 ± 2.1 | -53.3 ± 2.1 | [1,3] shift of a group |
| C/C=C1/[C]N=C(C)C1 | 62.5 ± 2.1 | -3.5 ± 2.1 | [1,6] hydrogen shift |

CCC(=C=CS)C(C)N

| product | barrier (kcal/mol) | reaction energy (kcal/mol) | kind |
|---|---|---|---|
| CC/C(=C\C=S)C(C)N | 47.2 ± 0.6 | -16.8 ± 0.6 | [1,3] hydrogen shift |
| CC[C@@H](C1=CS1)[C@@H](C)N | 54.7 ± 0.7 | 14.8 ± 0.6 |  |
| C=CN.CCC#CCS | 60.4 ± 0.6 | 23.4 ± 0.6 |  |
| C=C.CC(N)C#CCS | 61.1 ± 0.7 | 29.5 ± 0.6 | loss of ethylene |
| C#C/C(=C\C)C(C)N.S | 63.6 ± 0.6 | 18.4 ± 0.7 | loss of hydrogen sulfide |
| CC.CC(N)C#CC=S | 80.9 ± 0.6 | 22.5 ± 0.6 | loss of ethane |

CCC(C)(N)C#CPOC

| product | barrier (kcal/mol) | reaction energy (kcal/mol) | kind |
|---|---|---|---|
| C=O.CCC(C)(N)C=C=P | 53.2 ± 0.7 | 25.9 ± 0.7 | loss of formaldehyde |
| CCC(C)(N)C1=CP1OC | 54.3 ± 0.7 | -5.4 ± 0.7 |  |
| C=C.COPC=C=C(C)N | 59.1 ± 0.7 | 29.8 ± 0.7 | loss of ethylene |
| C#CPOC.CCC(C)=N | 65.6 ± 0.7 | 19.5 ± 0.7 |  |
| COP[C@@H]1CC[C@]2(C)[NH2+][C-]12 | 78.4 ± 0.8 | 33.4 ± 0.7 |  |
| CC.COPC#CC(C)=N | 103.9 ± 0.7 | 17.7 ± 0.7 | loss of ethane |

SCOC=C=CCl

| product | barrier (kcal/mol) | reaction energy (kcal/mol) | kind |
|---|---|---|---|
| C=S.O=C/C=C/Cl | 26.8 ± 0.5 | -5.4 ± 0.5 |  |
| C#CC(Cl)OCS | 48.6 ± 0.5 | 2.7 ± 0.5 | [1,3] shift of a group |
| C=S.OC=C=CCl | 49.5 ± 0.5 | 19.7 ± 0.5 |  |
| C#CCCl.O=CS | 52.8 ± 0.5 | 2.5 ± 0.5 |  |